Lowest calculated barriers found (electronic energies, gas phase; products apart; from a machine-learned potential)

**CCN/C=C(\C(=O)O)C1CC1**
  CC/N=C/C(=C(O)O)C1CC1   activation energy 14.7 ± 0.8 kcal/mol, reaction energy 14.5 ± 0.8 kcal/mol  ([1,5] hydrogen shift)
  CC/N=C/C(=C=O)C1CC1.O   activation energy 39.4 ± 0.8 kcal/mol, reaction energy 39.1 ± 0.8 kcal/mol  (loss of water)
  CCO/C(O)=C(\C=N)C1CC1   activation energy 82.4 ± 2.1 kcal/mol, reaction energy 34.8 ± 0.8 kcal/mol  ([1,5] shift of a group)